Computed barriers and reaction energies (gas phase, electronic energies; relative to separate molecules)

C=C1C(=[O:1])[CH2:2][C@@H:3]([NH2:4])C[C@@H]1C>>C=C(C([OH:1])=[CH2:2])C(C)C[CH:3]=[NH:4]
broken C2–C3, N4–H5; formed O1–H5
ΔE 26.1 ± 0.7 kcal/mol, Ea = 44.9 ± 0.7 kcal/mol

C[C@H]1C[C@H:3](N)CC(=O)[C:2]1=[CH2:1]>>C[C@H]1C[C@:3]2(N)CC(=O)[C@:2]12[CH3:1]
broken C3–H4; formed C1–H4, C2–C3
ΔE 21.8 ± 0.7 kcal/mol, Ea = 68.0 ± 2.1 kcal/mol

C[C@H]1C[C@H:2](N)CC(=O)C1=[CH2:1]>>CC1C[C:2](=[NH2+])CC([O-])=C1[CH3:1]
broken C2–H3; formed C1–H3
ΔE 31.9 ± 0.7 kcal/mol, Ea = 68.0 ± 2.1 kcal/mol

C=C1C(=O)[CH2:1][C@H:2]([NH2:3])C[C@H]1C>>C=C(C(=O)[CH3:1])C(C)C[CH:2]=[NH:3]
broken C1–C2, N3–H4; formed C1–H4
ΔE 14.3 ± 0.7 kcal/mol, Ea = 99.3 ± 0.7 kcal/mol

C=C1C(=O)C[C@H:1]([NH2:2])[CH2:3][C@H]1C>>C=C(C(=O)C[CH:1]=[NH:2])C(C)[CH3:3]
broken C1–C3, N2–H4; formed C3–H4
ΔE 14.4 ± 0.7 kcal/mol, Ea = 104.3 ± 0.7 kcal/mol

C(=[O:3])[OH:4].O=C1C=CC(=O)[C:2](CCO)=[CH:1]1>>O=C1C=CC(=O)[C:2](CCO)([O:3]C=[O:4])[CH2:1]1
broken O4–H5; formed C1–H5, C2–O3
ΔE -5.6 ± 0.6 kcal/mol, Ea = 37.3 ± 0.7 kcal/mol

C(=[O:3])[OH:4].O=C1C(CCO)=CC(=O)[CH:2]=[CH:1]1>>O=C1C(CCO)=CC(=O)[CH:2]([O:3]C=[O:4])[CH2:1]1
broken O4–H5; formed C1–H5, C2–O3
ΔE -7.8 ± 0.6 kcal/mol, Ea = 38.5 ± 0.6 kcal/mol

C(=[O:3])[OH:4].O=C1C(CCO)=CC(=O)[CH:2]=[CH:1]1>>O=C1C(CCO)=CC(=O)[CH2:2][CH:1]1[O:3]C=[O:4]
broken O4–H5; formed C1–O3, C2–H5
ΔE -8.0 ± 0.6 kcal/mol, Ea = 39.1 ± 0.6 kcal/mol

CC(C1=[CH:1]C(=O)C=CC1=O)=[CH2:2].[NH3:3]>>C/C(=C1\C(=O)C=CC(=O)[CH2:1]1)[CH2:2][NH2:3]
broken N3–H4; formed C1–H4, C2–N3
ΔE -7.5 ± 0.8 kcal/mol, Ea = 30.4 ± 0.9 kcal/mol

C[C:1](C1=CC(=O)C=CC1=O)=[CH2:2].[NH3:3]>>C[C:1](C1=CC(=O)C=CC1=O)([CH3:2])[NH2:3]
broken N3–H4; formed C1–N3, C2–H4
ΔE -16.4 ± 0.8 kcal/mol, Ea = 58.0 ± 0.9 kcal/mol

C=C(C)C1=CC(=O)[CH:2]=CC1=[O:1].[NH3:3]>>C=C(C)C1=CC(=O)[CH:2]([NH2:3])C=C1[OH:1]
broken N3–H4; formed O1–H4, C2–N3
ΔE -1.9 ± 0.8 kcal/mol, Ea = 61.3 ± 0.9 kcal/mol

C=C(C)C1=CC(=[O:2])C=[CH:1]C1=O.[NH3:3]>>C=C(C)C1=CC([OH:2])=C[CH:1]([NH2:3])C1=O
broken N3–H4; formed C1–N3, O2–H4
ΔE -3.4 ± 0.8 kcal/mol, Ea = 62.5 ± 0.9 kcal/mol

C#CC1=CC(=O)[CH:2]=[CH:1]C1=O.[N+](#[CH:3])[O-:4]>>C#CC1=CC(=O)[C@@H:2]2[C@H:1](C1=O)[CH:3]=N[O:4]2
formed C1–C3, C2–O4
ΔE -35.4 ± 0.9 kcal/mol, Ea = 9.8 ± 0.9 kcal/mol

O=C1C=CC(=O)C([C:1]#[CH:2])=C1.[N+](#[CH:3])[O-:4]>>O=C1C=CC(=O)C([c:1]2[cH:2][cH:3]n[o:4]2)=C1
formed C1–O4, C2–C3
ΔE -82.6 ± 0.9 kcal/mol, Ea = 11.6 ± 0.9 kcal/mol

C#C[C:2]1=[CH:1]C(=O)C=CC1=O.[N+](#[CH:3])[O-:4]>>C#C[C@@:2]12C(=O)C=CC(=O)[C@@H:1]1[O:4]N=[CH:3]2
formed C1–O4, C2–C3
ΔE -30.9 ± 1.0 kcal/mol, Ea = 12.3 ± 0.9 kcal/mol

C#CC1=CC(=O)C=C[C:2]1=[O:1].[N+](#[CH:3])[O-:4]>>C#CC1=CC(=O)C=C[C:2]12[O:1][CH:3]=N[O:4]2
formed O1–C3, C2–O4
ΔE -29.7 ± 0.9 kcal/mol, Ea = 13.0 ± 0.9 kcal/mol

O=C1C=CC(=O)C([C:1]#[CH:2])=C1.[N+](#[CH:3])[O-:4]>>O=C1C=CC(=O)C([c:1]2[cH:2][o:4]n[cH:3]2)=C1
formed C1–C3, C2–O4
ΔE -81.8 ± 0.9 kcal/mol, Ea = 15.7 ± 0.9 kcal/mol